[1,3] hydrogen shift: 15 computed examples (gas phase, electronic energies; closed-shell steps only)

(reaction energy; kcal/mol)
- CNC1=NOC(N)=CC1 → CNC1=NOC(=N)CC1: -6.8 ± 0.6
- C/[S+]=C(/CS(C)=O)O[B-](F)(F)F → CS/C(=C\[S+](C)O)O[B-](F)(F)F: 9.1 ± 0.8
- BCC(SC)C(C)(C)C → [BH2-]=CC([SH+]C)C(C)(C)C: 45.6 ± 0.6
- NP/N=C/F → N/P=N/CF: -2.9 ± 0.3
- FC#C/N=C(\F)[SiH]1CC1 → FC#CNC(F)=[Si]1CC1: 30.2 ± 0.6
- COC(C)C(=N)ON → CO/C(C)=C(/N)ON: 17.2 ± 0.6
- C/C=C\C(=O)C(C)O → CC=C=C(O)C(C)O: 26.1 ± 0.3
- CNC(=O)C(=O)CN=O → CNC(=O)/C(O)=C/N=O: -1.3 ± 0.6
- C/[C-]=C(/N)C#N → C/C=C(/[NH-])C#N: -22.0 ± 0.4
- N=C(/C=N/CF)CN → NCC(N)=C=NCF: 19.1 ± 0.6
- CC[C@H](C)CO[C@H](N)[SiH3] → CC[C@H](C)CO[C@H]([NH3+])[SiH2-]: 46.5 ± 0.6
- C=NCC(=O)C(C)(C)S → C=N/C=C(/O)C(C)(C)S: 7.0 ± 0.6
- C=C(S)C(N)CO → CC(=S)C(N)CO: -3.8 ± 0.5
- O=C(CF)C1CCOC1 → O/C(=C/F)C1CCOC1: 10.4 ± 0.6
- CC(=O)C#CCCl → C=C(O)C#CCCl: 9.9 ± 0.5